Isomers, calculated energies in kcal/mol (gas phase, electronic energies; best shapes found; from a machine-learned potential)

isomer,energy
O=C=NS,0.0
O=C1NS1,19.5 ± 0.3
OC1=NS1,32.2 ± 0.3
ON=C=S,40.4 ± 0.3

---

isomer,energy
CN[C@@]12CC[C@@H](C[C@@H]1NO)C2,0.0
CN[C@]1(/C=N\O)CC[C@@H](C)C1,2.5 ± 0.8
CC[C@@H]1C/C(=N\C)[C@@H](NO)C1,5.0 ± 0.8
C/N=C1/CC[C@H](C)C[C@@H]1NO,6.3 ± 0.8
CC[C@@]1(NC)CC=C[C@@H]1NO,12.5 ± 0.8

---

isomer,energy
C=Cc1cnc(C)n1C,0.0
C=Cc1c[n+](C)[c-]n1C,34.1 ± 0.6
[C-]#[N+]C(C)/C(C=C)=N/C,43.3 ± 0.6
C=CC1=[C-][NH+](C)[C]N1C,107.3 ± 0.6

---

isomer,energy
C[C@@H](S)[C@](O)(S)C(=O)S,0.0
C[C@@H](S)[C@](O)(S)C(O)=S,5.1 ± 0.6
C[C@@H](S)[C@]1(O)S[C@]1(O)S,13.3 ± 0.6